Lowest calculated barriers found (gas phase, no zero-point energy; products apart; closed-shell steps only; from a machine-learned potential)

# CNC(=O)C(N)c1cccs1
  CNC(=O)[C@]1(N)[C@H]2C=CS[C@H]21   activation energy 69 ± 1 kcal/mol   ΔE = 18 ± 1 kcal/mol
  CN/C(O)=C(\N)c1cccs1   activation energy 70 ± 1 kcal/mol   ΔE = 21 ± 1 kcal/mol
  CN1C(=O)[C@H](N)[C@H]2SC=C[C@@H]21   activation energy 79 ± 1 kcal/mol   ΔE = 19 ± 1 kcal/mol
  CNC(=O)C=N.c1ccsc1   activation energy 85 ± 2 kcal/mol   ΔE = 21 ± 1 kcal/mol
  CN=C=O.NCc1cccs1   activation energy 90 ± 1 kcal/mol   ΔE = 22 ± 1 kcal/mol

# N#CCCNC(=O)C(N)c1cccs1
  N#CCCN/C([O-])=C(\N)C1C=CC=[S+]1   activation energy 67 ± 1 kcal/mol   ΔE = 52 ± 2 kcal/mol
  N[C@H](c1cccs1)[C@]1(O)N=C=CCN1   activation energy 71 ± 1 kcal/mol   ΔE = 61 ± 1 kcal/mol
  C=C=N.C=NC(=O)C(N)c1cccs1   activation energy 73 ± 1 kcal/mol   ΔE = 62 ± 1 kcal/mol
  N#CCCN=C=O.NCc1cccs1   activation energy 89 ± 1 kcal/mol   ΔE = 23 ± 1 kcal/mol

# NCC(=O)NCC(F)F
  NC/C(O)=N\CC(F)F   activation energy 51 ± 1 kcal/mol   ΔE = 18 ± 1 kcal/mol
  OC1(NCC(F)F)CN1   activation energy 67 ± 1 kcal/mol   ΔE = 40 ± 1 kcal/mol
  N/C=C(/O)NCC(F)F   activation energy 69 ± 1 kcal/mol   ΔE = 26 ± 1 kcal/mol
  F.NCC(=O)N/C=C\F   activation energy 71 ± 1 kcal/mol   ΔE = 19 ± 1 kcal/mol
  F.NCC(=O)N/C=C/F   activation energy 72 ± 1 kcal/mol   ΔE = 22 ± 1 kcal/mol
  C=C(F)F.N=C(O)CN   activation energy 82 ± 1 kcal/mol   ΔE = 37 ± 1 kcal/mol
  CN.O=C=NCC(F)F   activation energy 91 ± 1 kcal/mol   ΔE = 24 ± 1 kcal/mol